Computed reactions, easiest found (gas phase, electronic energies; reactants and products apart; closed-shell steps only; machine-learned potential)

Start: BSCN1CO1.O=c1socc1F

| product | reaction energy (kJ/mol) | barrier (kJ/mol) |
|---|---|---|
| O=C1SO[C@@H](BSCN2CO2)[C@@H]1F | -100 ± 4 | 91 ± 4 |
| FC1=C(OBSCN2CO2)SOC1 | -107 ± 4 | 271 ± 4 |

Start: C/C=C(\F)CSC1=C(C)C1O

| product | reaction energy (kJ/mol) | barrier (kJ/mol) |
|---|---|---|
| C/C=C(\F)CS/C(C=O)=C\C | -149 ± 3 | 163 ± 3 |

Start: CO[C@@H]1CS[C@@H](C)S1

| product | reaction energy (kJ/mol) | barrier (kJ/mol) |
|---|---|---|
| CO/C=C/SC(C)S | 74 ± 2 | 255 ± 2 |
| C=CSCC(S)OC | 85 ± 2 | 290 ± 2 |
| C=C(OC)SC(C)S | 71 ± 2 | 340 ± 9 |
| C.CC(=S)SCC=O | 38 ± 3 | 353 ± 2 |
| COC1CSCCS1 | 5 ± 2 | 395 ± 2 |